CC(=O)NCCl with 7 partners: lowest computed barriers found (electronic energies, gas phase; relative to separate molecules; products apart, ions in contact; from a machine-learned potential)

| partner | products | barrier (kcal/mol) | reaction energy (kcal/mol) |
|---|---|---|---|
| nitrone | C=N.CC(=O)ON(C)CCl | 29.7 ± 0.7 | 5.0 ± 0.7 |
| formic acid | CC(O)(NCCl)OC=O | 11.3 ± 0.6 | 6.1 ± 0.6 |
| ozone | CC(=O)/[NH+]=C/Cl.[O-]OO | 24.3 ± 2.1 | 12.4 ± 2.1 |
| hydrogen bromide | CC(O)(Br)NCCl | 11.3 ± 0.5 | 3.8 ± 0.5 |
| silane | CC(NCCl)O[SiH3] | 37.7 ± 0.5 | -25.3 ± 0.5 |
| phenol | C[C@@](O)(NCCl)[C@H]1C=CC=CC1=O | 33.5 ± 0.9 | 20.0 ± 0.9 |
| vinyl alcohol | CC(O)(CC=O)NCCl | 24.0 ± 0.6 | -7.4 ± 0.6 |